Loss of acetaldehyde, calculated reaction energy and barrier (gas phase, no zero-point energy; products apart; closed-shell steps only; machine-learned potential)

reaction energy, barrier in kJ/mol
C=CO/C(O)=C/C | CC=C=O.CC=O | +12 ± 1 | 141 ± 1
CCOC/C(N)=C(/Cl)CC | C=C(N)C(Cl)CC.CC=O | +22 ± 3 | 220 ± 3
CCON(C)[SiH2]O | CC=O.CN[SiH2]O | -120 ± 2 | 309 ± 2
BC(C=C)(OCC)OCCN | CC=O.[BH3-]/C(C=C)=[O+]/CCN | +114 ± 3 | 169 ± 3
CCO/C(C)=C/OC(=O)CC | C/C=C\OC(=O)CC.CC=O | +31 ± 2 | 438 ± 2
FC1(S)OCCO1 | CC=O.O=C(F)S | -10 ± 2 | 336 ± 2
CCOC1N=CC=C1C | CC1=CCN=C1.CC=O | +21 ± 3 | 193 ± 3
C=COC(=C)NO | C=C=NO.CC=O | +48 ± 2 | 200 ± 2